Computed reactions, easiest found (electronic energies, gas phase; products apart; closed-shell steps only)

product, reaction energy, barrier (kJ/mol)

Start: C=C(SC)C1C=CC1
C=C/C=C/C(=C)SC	-55 ± 2	124 ± 2  (ring opening)
CS[C@@H]1C[C@H]2C=C[C@H]21	29 ± 2	305 ± 2
C=C1C=CCC1SC	-116 ± 2	399 ± 2
C1=CC=C1.C=CSC	262 ± 2	405 ± 9

Start: C=CCP(C)C(=O)CC
C=CCO/C(CC)=P/C	92 ± 3	192 ± 3  ([3,3] sigmatropic shift)
C/C=C1\OCCCP1C	-3 ± 3	232 ± 3
C=C.C=CCP(C)C=O	141 ± 3	325 ± 3  (loss of ethylene)
C=CCP=C.CCC=O	140 ± 3	327 ± 3
C=C/C=P/C.CCC=O	111 ± 3	334 ± 3
C=C/C=P\C.CCC=O	111 ± 3	449 ± 3

Start: CC(=O)CCCCBr
Br.C=CCCC(C)=O	88 ± 2	244 ± 3  (loss of hydrogen bromide)
C=C(O)CCCCBr	47 ± 2	289 ± 2  ([1,3] hydrogen shift)
C=CCCBr.CC=O	127 ± 2	366 ± 2  (loss of acetaldehyde)
C.O=C1CCCC1Br	24 ± 2	396 ± 2  (loss of methane)

Start: C=C1[C@@H]([SiH3])[C@@]1(C)ON
C=C(C(C)=O)C(N)[SiH3]	-274 ± 2	156 ± 9
C=C1C(=C)C1[SiH3].NO	112 ± 2	317 ± 2

Start: C=C[C@@H](COC)C[C@@H](C=C)[C@@H]1CO1
COC[C@@H]1CCCC=C([C@@H]2CO2)C1	-90 ± 2	207 ± 2

Start: C=C(C)[C@@]1(Cl)CC(O)=C[C@@H]1C
C=C(C)C1=CC(O)=CC1C.Cl	36 ± 3	185 ± 3  (loss of hydrogen chloride)
C=C(C)[C@@]1(Cl)C[C@]1(O)/C=C/C	113 ± 3	253 ± 9  ([1,3] shift of a group)
C=C(C)[C@@]1(Cl)CC(=O)C[C@@H]1C	-56 ± 3	267 ± 3  ([1,3] hydrogen shift)
C[C@H]1C[C@@H]2C(O)=C[C@@]1(Cl)[C@H]2C	-38 ± 3	289 ± 3

Start: C=C[C@@H](CN)C[C@@H](O)C=C
C=CC(=C)CC(O)C=C.N	39 ± 3	279 ± 3  (loss of ammonia)
C=C=CCC(C=C)CN.O	99 ± 3	345 ± 3  (loss of water)
C=CC(C)CN.C=CC=O	41 ± 3	384 ± 3
C=CCCC(O)C=C.C=N	93 ± 3	425 ± 3

Start: C=C[C@@H](Br)C[C@H](C=C)c1ccncc1
C[C@@H]1CC=C(Br)C[C@H]1c1ccncc1	-103 ± 4	220 ± 4
BrC1=CCCCC(c2ccncc2)C1	-76 ± 4	221 ± 4